Isomers by computed energy, kJ/mol (electronic energies, gas phase; best shapes found; ±3 kJ/mol)

C/C=C1\[NH2+]C([S-])CC1=O  0
C=C(/C=C/C)OSC=N  46
CC=C=C1CC(N)SO1  77
CC=C=C(/C=C/N)OS  132
CC=C=C(CC=N)OS  146

COC(C)/N=C(/C)Cl  0
C/C=N/C(C)(Cl)OC  4
C=CNC(C)(Cl)OC  34

C=CC1(SC#N)CC1  0
S=C=NCC=C1CC1  29
S=CN1CC1C1=CC1  216

C=CCC(=C=O)/C=C(/C)N  0
CC(=N)C[C@]12C[C@H]1CC2=O  1
C=CCC(=C=O)CC(C)=N  1

CCCN(N)C#N  0
CC1CN(N)C1=N  8
CC1C[NH2+]N=C1[NH-]  50
CC1CN([NH-])C1=[NH2+]  100
C=[N+](N)/C([NH-])=C\C  199
CC1[CH-]N([NH3+])C1=N  301

CC(=O)Nc1cnc(O)nc1N  0
CC(=O)Nc1c[nH]c(=O)nc1N  11
CC(=O)Nc1cnc(=O)[nH]c1N  30
C/C(O)=N\c1c[nH]c(=O)nc1N  47
CC(=O)/N=C1/CNC(=O)N=C1N  100